Computed barriers for different R in [R]CC(OC)C(=O)O (loss of carbon dioxide) (gas phase, no zero-point energy; products apart; closed-shell steps only; lowest routes found)

R = trifluoromethyl: COC(CC(F)(F)F)C(=O)O → COCCC(F)(F)F.O=C=O

| R | barrier (kcal/mol) | reaction energy (kcal/mol) |
|---|---|---|
| ethyl | 77.5 ± 0.4 | -4.8 ± 0.4 |
| trifluoromethyl | 77.5 ± 0.8 | -6.7 ± 0.8 |
| H | 77.8 ± 0.3 | -5.3 ± 0.3 |
| dimethylphosphino | 79.2 ± 0.7 | -5.0 ± 0.7 |
| fluoromethyl | 80.9 ± 0.6 | -5.4 ± 0.6 |